Loss of ammonia: 6 computed examples (electronic energies, gas phase; products apart; closed-shell steps only; machine-learned potential, ±0.6 kcal/mol)

reaction energy in kcal/mol
NC1(O)CCCC1=O>>N.O=C1CCCC1=O  +16.9
CC(C)=C(C#N)C(C)(N)O>>CC(=O)C(C#N)=C(C)C.N  +4.5
C/C=C(\C)N(Cl)N(N)O>>C/C=C(\C)N(Cl)N=O.N  -16.0
NC1C=NNC1>>N.c1cn[nH]c1  -14.4
C=C=NC/C=N/CNN>>C=C=NC/C=N/C=N.N  -14.7
NNC(Cl)C(=O)O>>N.N=C(Cl)C(=O)O  -8.5